[1,3] hydrogen shift, calculated (gas phase, no zero-point energy; closed-shell steps only; from a machine-learned potential, ±0.7 kcal/mol)

barrier in kcal/mol
CC1=NSNC([SiH3])O1>>C=C1NSNC([SiH3])O1  80.4
Nc1nc(=O)[nH]cc1O>>Nc1nc(O)ncc1O  37.0
CC1N(C(O)=S)P1C=N>>CC1N(C(=O)S)P1C=N  28.2
CP(C)c1c[nH]c(=O)nc1N>>CP(C)c1c[nH]c(=O)[nH]c1=N  43.8
N#Cc1c[nH]c(=O)nc1N>>N#Cc1c[nH]c(=O)[nH]c1=N  45.1
C=Cc1c[nH]c(=O)nc1N>>C=CC1C=[NH+]C([O-])=NC1=N  83.7